Easiest reactions found, calculated (gas phase, electronic energies; reactants and products apart; closed-shell steps only; machine-learned potential)

reactant: C=C1C(S)OCC1(C)C
product: C=C(C=S)C(C)(C)CO
reaction energy: 11.6 ± 0.6 kcal/mol
barrier: 38.9 ± 0.6 kcal/mol

reactant: C=C1C(S)OCC1(C)C
product: CC1(C)CO[C@H]2S[C@]21C
reaction energy: -6.7 ± 0.6 kcal/mol
barrier: 51.9 ± 0.6 kcal/mol

reactant: C=C1C(S)OCC1(C)C
product: C=CC(C)(C)COC=S
reaction energy: 6.9 ± 0.6 kcal/mol
barrier: 56.1 ± 2.1 kcal/mol

reactant: C=C1C(S)OCC1(C)C
product: C=C(C(=O)S)C(C)(C)C
reaction energy: -9.7 ± 0.6 kcal/mol
barrier: 91.3 ± 2.1 kcal/mol

reactant: C[C@H]1C[C@]1(C)N(C)C
product: C/C=C/C(C)N(C)C
reaction energy: -4.9 ± 0.6 kcal/mol
barrier: 66.3 ± 2.1 kcal/mol

reactant: C[C@H]1C[C@]1(C)N(C)C
product: C=CCC(C)N(C)C
reaction energy: -1.9 ± 0.6 kcal/mol
barrier: 71.4 ± 2.1 kcal/mol

reactant: CO[C@H](C)[C@](C)(O)C(C)C
product: COC(C)C(C)=C(C)C.O
reaction energy: 14.5 ± 0.4 kcal/mol
barrier: 75.9 ± 0.4 kcal/mol

reactant: CO[C@H](C)[C@](C)(O)C(C)C
product: C.COC(C)C(=O)C(C)C
reaction energy: 9.1 ± 0.4 kcal/mol
barrier: 88.5 ± 0.5 kcal/mol

reactant: CO[C@H](C)[C@](C)(O)C(C)C
product: CCC.COC(C)C(C)=O
reaction energy: 11.6 ± 0.4 kcal/mol
barrier: 90.1 ± 0.4 kcal/mol

reactant: CO[C@H](C)[C@](C)(O)C(C)C
product: CC[C@@H](C)[C@@](C)(O)[C@@H](C)O
reaction energy: -8.0 ± 0.4 kcal/mol
barrier: 104.4 ± 0.4 kcal/mol

reactant: CC1=NC2CNC(=C2C)O1
product: CC#N.CC1=CCNC1=O
reaction energy: -68.9 ± 0.7 kcal/mol
barrier: 4.7 ± 0.7 kcal/mol

reactant: CC1=NC2CNC(=C2C)O1
product: CC1=N[C@H]2CN=C(O1)[C@H]2C
reaction energy: -18.5 ± 0.8 kcal/mol
barrier: 58.9 ± 2.1 kcal/mol

reactant: CCC1(F)CC(C)=C(C)CN1
product: CCC1=NCC(C)=C(C)C1.F
reaction energy: 12.2 ± 0.8 kcal/mol
barrier: 37.1 ± 0.8 kcal/mol

reactant: CCC1(F)CC(C)=C(C)CN1
product: C=C(C)C(C)C/N=C(\F)CC
reaction energy: 17.2 ± 0.8 kcal/mol
barrier: 83.0 ± 0.8 kcal/mol

reactant: CCC1(F)CC(C)=C(C)CN1
product: C=C(C)C(C)(CC)CC(=N)F
reaction energy: 15.8 ± 0.8 kcal/mol
barrier: 102.7 ± 2.1 kcal/mol

reactant: CCC1(F)CC(C)=C(C)CN1
product: C[C@H]1CN[C@]2(F)CC[C@@]1(C)C2
reaction energy: -3.0 ± 0.8 kcal/mol
barrier: 103.7 ± 0.8 kcal/mol

reactant: CCC1(F)CC(C)=C(C)CN1
product: CC/C(F)=N/CC(C)=C(C)C
reaction energy: 16.7 ± 0.8 kcal/mol
barrier: 106.5 ± 0.8 kcal/mol

reactant: CCC1(F)CC(C)=C(C)CN1
product: C[C@H]1C[C@@]2(F)NC[C@]1(C)[C@@H]2C
reaction energy: -1.6 ± 0.8 kcal/mol
barrier: 115.3 ± 0.8 kcal/mol

reactant: C/N=C(/F)CF.NC#CON
product: CNC(F)(CF)C(=C=N)ON
reaction energy: -39.2 ± 0.8 kcal/mol
barrier: 19.8 ± 0.8 kcal/mol

reactant: CCC1(O)OCC=C1SC
product: CCC(=O)/C(=C\CO)SC
reaction energy: 5.7 ± 0.7 kcal/mol
barrier: 41.8 ± 0.7 kcal/mol

reactant: CCC1(O)OCC=C1SC
product: CC[C@]12OCC[C@@]1(SC)O2
reaction energy: 11.0 ± 0.7 kcal/mol
barrier: 63.0 ± 0.7 kcal/mol

reactant: CCC1(O)OCC=C1SC
product: C/C=C1\OCC=C1SC.O
reaction energy: 15.2 ± 0.7 kcal/mol
barrier: 63.2 ± 0.7 kcal/mol

reactant: CCC1(O)OCC=C1SC
product: CC/C(O)=C(\CC=O)SC
reaction energy: 1.8 ± 0.7 kcal/mol
barrier: 67.7 ± 0.7 kcal/mol

reactant: CCC1(O)OCC=C1SC
product: CC.CSc1ccoc1O
reaction energy: 10.8 ± 0.7 kcal/mol
barrier: 73.9 ± 0.7 kcal/mol

reactant: C=C=C=C(C)C#CN=O
product: CC1=C=C(N=O)CC#C1
reaction energy: 33.6 ± 2.1 kcal/mol
barrier: 47.4 ± 2.2 kcal/mol

reactant: C=C=C=C(C)C#CN=O
product: C#CC1=C(C)C/1=C\N=O
reaction energy: -7.7 ± 0.7 kcal/mol
barrier: 48.1 ± 0.7 kcal/mol

reactant: C=C=C=C(C)C#CN=O
product: C=C(C#CC)C#CN=O
reaction energy: -7.9 ± 0.6 kcal/mol
barrier: 63.0 ± 0.7 kcal/mol

reactant: C=C=C=C(C)C#CN=O
product: C=C=C=C1CC1=C=NO
reaction energy: 6.7 ± 0.6 kcal/mol
barrier: 67.0 ± 2.1 kcal/mol

reactant: C=C1SCCS1.CO[C@H]1N[C@H]1N
product: CO[C@H]1N[C@H]1NCC1SCCS1
reaction energy: -12.5 ± 0.8 kcal/mol
barrier: 55.2 ± 0.9 kcal/mol

reactant: C/C=C1\CONPC1CC
product: C/C=C1\CO[PH](=N)C1CC
reaction energy: -48.7 ± 0.7 kcal/mol
barrier: 42.4 ± 2.1 kcal/mol

reactant: C/C=C1\CONPC1CC
product: C/C=C(\C=O)C(CC)PN
reaction energy: -38.6 ± 0.7 kcal/mol
barrier: 49.2 ± 2.1 kcal/mol

reactant: C/C=C1\CONPC1CC
product: C=C(CC)C(CC)PN=O
reaction energy: 18.1 ± 2.1 kcal/mol
barrier: 51.4 ± 0.7 kcal/mol

reactant: C/C=C1\CONPC1CC
product: C/C=C(\CO)C(CC)P=N
reaction energy: -25.6 ± 0.7 kcal/mol
barrier: 54.1 ± 0.7 kcal/mol

reactant: C/C=C1\CONPC1CC
product: CC[C@H]1P2NOC[C@]12CC
reaction energy: -4.2 ± 0.7 kcal/mol
barrier: 67.5 ± 2.1 kcal/mol

reactant: C/C(N)=C/C(NS)ON
product: CC(=N)/C=C\ON.NS
reaction energy: 20.5 ± 0.6 kcal/mol
barrier: 42.8 ± 0.6 kcal/mol

reactant: C/C(N)=C/C(NS)ON
product: CC(N)(/C=C\NS)[NH2+][O-]
reaction energy: 13.6 ± 0.6 kcal/mol
barrier: 47.8 ± 2.1 kcal/mol

reactant: C/C(N)=C/C(NS)ON
product: C/C(N)=C/C=N/S.NO
reaction energy: 5.8 ± 0.6 kcal/mol
barrier: 51.6 ± 0.7 kcal/mol

reactant: C/C(N)=C/C(NS)ON
product: C/C(N)=C/C(=O)NS.N
reaction energy: -55.2 ± 0.6 kcal/mol
barrier: 59.4 ± 2.1 kcal/mol

reactant: C#CC(Cl)CO.S=C1BSC1
product: OCC(Cl)=C=CC1(S)BSC1
reaction energy: -24.1 ± 0.8 kcal/mol
barrier: 19.0 ± 0.8 kcal/mol

reactant: C#CC(Cl)CO.S=C1BSC1
product: C=C(SC1=CSB1)C(Cl)CO
reaction energy: -24.6 ± 0.8 kcal/mol
barrier: 32.9 ± 0.8 kcal/mol